[1,4] hydrogen shift: 6 computed examples (electronic energies, gas phase; machine-learned potential)

barrier, reaction energy in kJ/mol
O=C(CF)O[O-]>>[O-]/C(=C\F)OO  100 ± 2  57 ± 2
O=C(CC1CO1)O[O-]>>[O-]/C(=C/C1CO1)OO  71 ± 1  -1 ± 1
CN(C)CC(=O)O[O-]>>CN(C)/C=C(\[O-])OO  82 ± 2  33 ± 2
C=C(C)CC(=O)O[O-]>>C=C(C)/C=C(\[O-])OO  81 ± 1  -21 ± 1
O=CCC(=O)O[O-]>>O=C/C=C(\[O-])OO  34 ± 1  -67 ± 1
C#CCC(=O)O[O-]>>C#C/C=C(\[O-])OO  51 ± 1  -28 ± 1